Computed reactions and their energies (gas phase, no zero-point energy; relative to separate molecules; products apart, ions in contact; closed-shell steps only; from a machine-learned potential)

From CNC/C(Cl)=C(\O)NC
* C=C(Cl)C(=O)NC.CN, energy change -8 ± 3 kJ/mol  (loss of methylamine)
* C=C(Cl)/C(O)=N\C.CN, energy change +68 ± 3 kJ/mol  (loss of methylamine)
* C/N=C(\O)C(Cl)CNC, energy change -13 ± 3 kJ/mol  ([1,3] hydrogen shift)


From CC1=COCC=C1O
* C=C/C(O)=C(/C)C=O, energy change -11 ± 1 kJ/mol  (ring opening)
* CC1=C(O)C=COC1, energy change 0 ± 1 kJ/mol  ([1,5] hydrogen shift)
* CC1=COCCC1=O, energy change -65 ± 1 kJ/mol  ([1,3] hydrogen shift)
* C[C@H]1[C@@H]2OC=C[C@]12O, energy change +69 ± 1 kJ/mol


From NCC1CN=N1.SC1=C(Cl)SC1
* NCC1C[NH+]=N1.[S-]C1=C(Cl)SC1, energy change +38 ± 4 kJ/mol  (hydrogen transfer between molecules)
* NC[C@H]1C[N-]N1[C@@]1(Cl)SCC1=[SH+], energy change +70 ± 9 kJ/mol  (addition)
* NC[C@H]1C=NN1[C@]1(S)CS[C@H]1Cl, energy change -92 ± 4 kJ/mol  (addition)


From C[C@H]1O[C@@H]1P(O)Cl
* CC(O)/C=[P+](\[O-])Cl, energy change +9 ± 2 kJ/mol
* C[C@H]1O[C@@H]1P=O.Cl, energy change +160 ± 2 kJ/mol  (loss of hydrogen chloride)
* CC(C=O)P(O)Cl, energy change -91 ± 2 kJ/mol
* C[C@H](Cl)[C@@H]1OP1O, energy change -7 ± 2 kJ/mol
* C=CC(O)P(O)Cl, energy change -26 ± 2 kJ/mol
* C[C@H]1OP(Cl)[C@@H]1O, energy change -6 ± 2 kJ/mol


From O=C1CN2[SiH2]C2C(=O)P1Cl
* O=C=CN1CC(=O)P(Cl)[SiH2]1, energy change -32 ± 3 kJ/mol
* O=C1CN2[SiH2]C2=C(O)P1Cl, energy change +67 ± 3 kJ/mol  ([1,3] hydrogen shift)
* O=C1C2[SiH2]N2C=C(O)P1Cl, energy change +38 ± 3 kJ/mol  ([1,3] hydrogen shift)


From C/C(F)=C/S.N=C(O)C#[N+][S-]
* C[C@]1(F)SN=C(C(=N)O)[C@H]1S, energy change -205 ± 3 kJ/mol  ([3+2] cycloaddition)
* C[C@H](F)[C@@H](S)/N=C(/O)C#[N+][S-], energy change -74 ± 3 kJ/mol  (addition)


From C#C[C@]1(N)S[C@H](O)[C@H](N)C1=C
* C#CC(=N)C(=C)[C@@H](N)[C@@H](O)S, energy change +29 ± 3 kJ/mol


From CN(C)NC(C)(C)O
* CC(C)=O.CN(C)N, energy change +54 ± 2 kJ/mol  (loss of acetone)
* CC(C)=NN(C)C.O, energy change +38 ± 2 kJ/mol  (loss of water)
* C=C(C)NN(C)C.O, energy change +70 ± 2 kJ/mol  (loss of water)
* C.CC(=O)NN(C)C, energy change -6 ± 2 kJ/mol  (loss of methane)
* C.C/C(O)=N/N(C)C, energy change +9 ± 2 kJ/mol  (loss of methane)


From N=C1CC1OC=O
* C=CC(=N)OC=O, energy change -123 ± 2 kJ/mol
* C=C(C=O)NC=O, energy change -164 ± 2 kJ/mol
* C=COC=O.[C-]#[NH+], energy change +23 ± 2 kJ/mol  (retro-[2+1] cycloaddition)
* N=C1C=C1.O=CO, energy change +94 ± 2 kJ/mol  (loss of formic acid)
* N=C(C=O)CC=O, energy change -95 ± 2 kJ/mol


From CC1(C)CC1CNO
* CC1(C)CC1C=N.O, energy change -117 ± 2 kJ/mol  (loss of water)
* C=C(CNO)C(C)C, energy change -21 ± 2 kJ/mol


From C=C(C(C)C)C(C)(F)CC
* C=C(CC)C(=C)C(C)C.F, energy change +64 ± 3 kJ/mol  (loss of hydrogen fluoride)
* C=C(/C(C)=C\C)C(C)C.F, energy change +62 ± 3 kJ/mol  (loss of hydrogen fluoride)
* C/C(F)=C(\C)C(C)C.C=C, energy change +111 ± 3 kJ/mol  (loss of ethylene)
* C#CC(C)(F)CC.CCC, energy change +159 ± 3 kJ/mol


From C=N[C@H](C)[C@H](C)N(C)C
* C=[NH+][C-](C)C(C)N(C)C, energy change +104 ± 3 kJ/mol  ([1,2] hydrogen shift)
* C[C@H]1NCCN(C)[C@H]1C, energy change -75 ± 3 kJ/mol